Isomers by computed energy, kcal/mol (gas phase, no zero-point energy; best shapes found; machine-learned potential, ±0.6 kcal/mol)

CCC(C)(C#N)C=S < CC[C@@]1(C#N)C[C@@H]1S < CCC(=C=N)CC=S
0, 5, 25